Isomers, calculated energies in kcal/mol (gas phase, no zero-point energy; best shapes found; from a machine-learned potential)

CC(=O)OC/C=C\O  0.0
CC(=O)O/C=C\CO  9.3 ± 0.3
CC(=O)OCC1CO1  19.9 ± 0.3

CC(=O)N/C=C/C[SiH2]O  0.0
CC(=O)N/C=C/C(O)[SiH3]  46.6 ± 0.6
CC(=O)/N=C/CC(O)[SiH3]  53.3 ± 0.6
CC(=O)/N=C\CC(O)[SiH3]  55.9 ± 0.6
C/C(O)=N\C=C\C(O)[SiH3]  58.6 ± 0.6

C[C@@H]1C[C@@]2(C)CC[C@@H]1S2  0.0
C=C1CC[C@H](S)[C@H](C)C1  9.8 ± 0.6
C=C(C)CC(C)C(=C)S  29.1 ± 0.6
C=C(CCC)CCC=S  31.1 ± 0.6

O=NO/C=C\C(O)O  0.0
[O-]/[N+](O)=C/C=C(O)O  0.8 ± 0.6
O=[N+]([O-])/C=C\C(O)O  0.9 ± 0.6
[O-][N+]1=CC(C(O)O)O1  16.5 ± 0.6
[O-]/[N+](O)=C/[C@H]1O[C@H]1O  24.6 ± 0.6
[O-][N+](O)=C=CC(O)O  36.6 ± 0.6

C=C1OCC(PC)OPO1  0.0
C=C(OP)OCC(=O)PC  21.1 ± 0.7
C=C(OP)OC/C(O)=P\C  28.5 ± 0.7
C=C(OP)O/C=C(/O)PC  31.5 ± 0.7
CPC(=O)C/[O+]=C(/C)O[PH-]  39.9 ± 0.7

CBN(C)[C@]12OCC[C@H]1S2  0.0
CBN(C)C(=C=S)OCC  28.2 ± 0.7
CBN(C)C(=C\[S-])/[O+]=C/C  46.9 ± 2.1

N#CC/C=C/CN=C=S  0.0
C=CC(CC#N)N=C=S  1.3 ± 0.6
C=CC(CC#N)SC#N  5.3 ± 0.6

C[C@H](Br)C1=NCC[C@H]1C  0.0
CC1CCN=C1CCBr  0.5 ± 0.6
C/C(Br)=C1\NCCC1C  6.0 ± 0.6
C=NC(=C(C)C)C(C)Br  23.9 ± 0.7

NCC1=CCCCC1=O  0.0
C=C(C(N)=O)C1CCC1  10.9 ± 0.6
O=C1NCC1C1CCC1  18.3 ± 0.6
NCC(=C=O)C1CCC1  35.7 ± 0.6

CC(N=C=NCF)C(=O)C=O  0.0
C/C=C(\C=O)ON(C#N)CF  42.4 ± 0.8
C=C/C(=C\O)ON(C#N)CF  54.6 ± 0.8